Computed reactions, easiest found (electronic energies, gas phase; reactants and products apart; ±0.8 kcal/mol)

NCC(Cl)(CCCCBr)N=O

| product | barrier (kcal/mol) | reaction energy (kcal/mol) |
|---|---|---|
| C=N.O/N=C(/Cl)CCCCBr | 33.6 | +9.2 |
| ON1NCC1(Cl)CCCCBr | 57.0 | +16.4 |
| Cl.NC/C(=C\CCCBr)N=O | 59.1 | +14.6 |
| Cl.N/C=C(/CCCCBr)N=O | 59.4 | +3.4 |
| Br.C=CCCC(Cl)(CN)N=O | 60.1 | +22.5 |

* * *

NOC1=CN(Br)O1.P/C=C(\Cl)CS

| product | barrier (kcal/mol) | reaction energy (kcal/mol) |
|---|---|---|
| NO[C@]1([C@@](Cl)(C=P)CS)CN(Br)O1 | 30.7 | -31.6 |